Calculated relative energies of isomers, kJ/mol (electronic energies, gas phase; best shapes found; ±3 kJ/mol)

BO/C(=C\CC(F)F)OC < BOC(/C=C/C(F)F)OC < [BH3-]OC(/C=C/C(F)F)=[O+]\C
0, 18, 107